Calculated start, saddle point and product (electronic energies, gas phase; from a machine-learned potential, ±0.7 kcal/mol)

CC[C@@H](C)[C@H](C)[C@@H]1CN1 → [CH2-]/[NH+]=C/[C@@H](C)[C@H](C)CC (ring opening)

Reactant (Å):
C -0.4 -2.9 0.1
C -0.6 -1.4 -0.1
C 0.6 -0.6 0.5
C 1.9 -0.9 -0.2
C 0.3 0.9 0.5
C -0.9 1.3 1.4
C 0.2 1.5 -0.9
C -0.6 2.7 -1.3
N -1.0 1.3 -1.7
H -1.3 -3.4 -0.3
H 0.5 -3.3 -0.4
H -0.3 -3.1 1.1
H -1.5 -1.1 0.3
H -0.6 -1.2 -1.2
H 0.7 -0.9 1.5
H 2.2 -2.0 0.0
H 2.7 -0.3 0.2
H 1.8 -0.8 -1.3
H 1.2 1.4 0.9
H -0.9 2.4 1.6
H -1.8 1.0 0.9
H -0.8 0.7 2.3
H 1.1 1.3 -1.5
H -0.2 3.3 -2.0
H -1.2 3.1 -0.5
H -1.7 1.0 -1.2

Transition state (Å), 46.3 kcal/mol above it:
C -0.5 -2.9 0.1
C -0.5 -1.4 -0.1
C 0.6 -0.7 0.6
C 2.0 -1.1 -0.1
C 0.4 0.9 0.6
C -0.7 1.3 1.5
C 0.3 1.4 -0.8
C -1.0 2.8 -1.6
N -0.9 1.5 -1.5
H -1.4 -3.4 -0.4
H 0.4 -3.4 -0.4
H -0.5 -3.2 1.1
H -1.5 -1.0 0.3
H -0.5 -1.2 -1.2
H 0.6 -1.0 1.6
H 2.2 -2.1 0.0
H 2.8 -0.5 0.4
H 2.0 -0.8 -1.1
H 1.4 1.3 1.0
H -0.7 2.4 1.6
H -1.7 1.0 1.1
H -0.6 0.8 2.5
H 1.2 1.8 -1.3
H -1.1 3.3 -2.6
H -1.0 3.4 -0.7
H -1.6 0.8 -1.5

Product (Å), at 22.3 kcal/mol:
C -0.3 -2.8 -0.5
C -0.4 -1.3 -0.3
C 0.6 -0.7 0.6
C 2.0 -0.9 0.1
C 0.3 0.8 0.9
C -0.9 1.0 1.8
C 0.3 1.6 -0.3
C -1.1 2.5 -2.1
N -0.8 2.0 -0.9
H -1.1 -3.2 -1.1
H 0.6 -3.1 -1.0
H -0.4 -3.3 0.5
H -1.4 -1.1 0.1
H -0.4 -0.8 -1.3
H 0.6 -1.2 1.6
H 2.3 -1.9 -0.0
H 2.8 -0.4 0.7
H 2.1 -0.4 -0.9
H 1.2 1.1 1.5
H -1.1 2.0 2.0
H -1.8 0.6 1.3
H -0.8 0.4 2.7
H 1.2 1.8 -0.9
H -2.1 2.8 -2.3
H -0.2 2.8 -2.8
H -1.7 1.8 -0.4

Changing bonds at start, saddle and product (Å; atoms numbered as listed): C7–C8 1.48, 2.10, 2.45